Calculated start, saddle point and product (electronic energies, gas phase; ±0.03 eV)

C=C(F)O[C@]1(Cl)C[C@H](C)S1 → CC(=O)F.CC1C=C(Cl)S1

Start (Å)
C -0.05 0.03 2.74
C 0.87 -0.26 1.83
F 2.05 0.35 1.79
O 0.72 -1.22 0.90
C 1.10 -0.91 -0.43
Cl 2.81 -1.33 -0.66
C 0.70 0.49 -0.91
C -0.53 0.05 -1.71
C -1.87 0.35 -1.07
S -0.02 -1.71 -1.60
H -1.00 -0.48 2.72
H 0.18 0.75 3.52
H 1.48 0.91 -1.54
H 0.49 1.19 -0.10
H -0.51 0.39 -2.75
H -1.87 0.02 -0.03
H -2.05 1.43 -1.09
H -2.68 -0.15 -1.59

Saddle point (Å), 1.49 eV above the start
C 0.09 0.46 2.04
C 1.14 -0.46 1.96
F 2.34 0.02 2.40
O 1.14 -1.52 1.36
C 1.22 -0.92 -0.88
Cl 2.84 -1.34 -1.00
C 0.62 0.38 -0.78
C -0.66 -0.02 -1.54
C -2.01 0.30 -0.93
S -0.13 -1.79 -1.51
H -0.91 0.07 1.95
H 0.24 1.40 2.55
H 1.19 1.25 -1.09
H 0.35 0.60 0.39
H -0.60 0.31 -2.57
H -2.08 -0.10 0.08
H -2.14 1.38 -0.89
H -2.81 -0.12 -1.53

Product (Å), -0.56 eV from the start
C 0.25 -0.54 2.16
C 1.39 -1.42 2.52
F 2.41 -0.69 3.03
O 1.50 -2.59 2.42
C 1.03 -0.34 -1.31
Cl 2.52 -0.93 -0.74
C 0.58 0.88 -1.63
C -0.82 0.50 -2.03
C -1.95 1.09 -1.22
S -0.43 -1.28 -1.63
H -0.55 -1.13 1.73
H -0.10 -0.03 3.06
H 1.06 1.84 -1.63
H 0.59 0.22 1.45
H -0.99 0.58 -3.10
H -1.76 0.95 -0.15
H -2.02 2.16 -1.42
H -2.90 0.63 -1.47

Changing bonds at start, saddle and product (Å; atoms numbered as listed): O4–C5 1.42, 2.32, 4.37; C7–H14 1.09, 1.22, 3.15; C1–H14 3.11, 1.68, 1.09